Computed reactant, transition state and product (gas phase, no zero-point energy; ±2 kJ/mol)

CC(N)(N)NC(N)Cl → CC(N)(N)NC=[NH2+].[Cl-] (dissociation)

Start (Å)
C 1.77 -0.19 0.04
C 0.53 0.52 -0.46
N 0.82 1.95 -0.48
N 0.19 0.02 -1.77
N -0.68 0.31 0.36
C -1.18 -1.00 0.51
N -2.58 -1.00 0.74
Cl -0.31 -1.91 1.96
H 2.61 0.04 -0.62
H 2.02 0.13 1.05
H 1.62 -1.27 0.06
H 1.22 2.26 0.39
H -0.04 2.47 -0.64
H 0.95 0.20 -2.40
H -0.62 0.51 -2.12
H -0.61 0.79 1.25
H -0.91 -1.61 -0.33
H -2.84 -0.34 1.46
H -2.90 -1.92 1.01

Saddle point (Å), 27 kJ/mol above the start
C 1.69 -0.18 0.04
C 0.49 0.55 -0.54
N 0.76 1.97 -0.55
N 0.18 0.02 -1.84
N -0.73 0.30 0.29
C -1.39 -0.83 0.26
N -2.48 -1.07 0.98
Cl 0.00 -1.83 2.43
H 2.57 0.06 -0.56
H 1.86 0.13 1.07
H 1.51 -1.25 0.07
H 1.14 2.29 0.33
H -0.06 2.51 -0.78
H 1.03 -0.06 -2.38
H -0.43 0.66 -2.34
H -0.78 0.84 1.15
H -1.12 -1.52 -0.53
H -2.50 -0.62 1.89
H -2.70 -2.04 1.04

Product (Å), -57 kJ/mol from the start
C 1.84 -0.41 -0.16
C 0.60 0.38 -0.54
N 0.88 1.79 -0.39
N 0.19 0.03 -1.88
N -0.51 0.01 0.36
C -1.36 -0.96 0.15
N -2.27 -1.28 1.04
Cl -1.40 0.81 3.05
H 2.68 -0.10 -0.78
H 2.09 -0.23 0.88
H 1.66 -1.47 -0.29
H 1.22 1.99 0.54
H 0.04 2.33 -0.52
H 0.99 0.12 -2.49
H -0.50 0.70 -2.21
H -0.60 0.48 1.30
H -1.30 -1.49 -0.79
H -2.28 -0.74 1.92
H -2.93 -2.00 0.84

Changing bonds at start, saddle and product (Å; atoms numbered as listed): C6–Cl8 1.92, 2.77, 3.40